[R]CC(=O)C=C with hydroxylamine (addition): computed barriers for 6 substituents R (gas phase, no zero-point energy; relative to separate molecules; closed-shell steps only; lowest routes found; machine-learned potential, ±0.7 kcal/mol)

R = methylthio: C=CC(=O)CSC.NO → CSCC(=O)CCON

barrier, kcal/mol
C=CC(=O)COC(C)=O.NO → CC(=O)OCC(=O)CCON: 40.1
C=CC(=O)CSC.NO → CSCC(=O)CCON: 40.7
C=CC(=O)CC(F)F.NO → NOCCC(=O)CC(F)F: 43.0
C=CC(=O)CCO.NO → NOCCC(=O)CCO: 44.6
C=CC(=O)CS(C)=O.NO → CS(=O)CC(=O)CCON: 47.9
C#CCCC(=O)C=C.NO → C#CCCC(=O)CCON: 49.0